Computed reactions, easiest found (gas phase, electronic energies; products apart)

CCC1CP1OC
* C/C=C\CPOC, ΔE 5 ± 1 kcal/mol; barrier 50 ± 1 kcal/mol
* C=C(CC)POC, ΔE 4 ± 1 kcal/mol; barrier 53 ± 1 kcal/mol
* C=O.CCC1CP1, ΔE 27 ± 1 kcal/mol; barrier 81 ± 1 kcal/mol  (loss of formaldehyde)
* COP(C)C1CC1, ΔE 2 ± 1 kcal/mol; barrier 106 ± 2 kcal/mol